Isomers, calculated energies in kJ/mol (gas phase, no zero-point energy; best shapes found; machine-learned potential, ±2 kJ/mol)

C=C/C(S)=C/CC=O < C=C[C@H]1S[C@@H]1CC=O < C=CC(=S)/C=C/CO < C=CC(=S)C1CCO1
0, 3, 35, 79

C=CC1=NN(C)C(C)(CO)C1 < C=C[C@]12C[C@](C)(CO1)N(C)N2 < C=CC1=CC(C)(CO)[NH+](C)[N-]1
0, 55, 144